Computed reactions, easiest found (gas phase, no zero-point energy; products apart; closed-shell steps only)

From O=C=C=C1N=NCC1F
  F.O=C=C=C1C=CN=N1   Ea = 254 ± 3 kJ/mol; reaction energy 28 ± 3 kJ/mol  (loss of hydrogen fluoride)
  C=N/N=C1/C(=C=O)C1F   Ea = 258 ± 3 kJ/mol; reaction energy 113 ± 3 kJ/mol  ([1,5] shift of a group)
  O=C=CC1=C(F)CN=N1   Ea = 316 ± 3 kJ/mol; reaction energy -71 ± 3 kJ/mol  ([1,3] hydrogen shift)
  O=C=CC1=NN=CC1F   Ea = 322 ± 3 kJ/mol; reaction energy -81 ± 3 kJ/mol  ([1,5] hydrogen shift)

From CCN(CN)CO
  C=O.CCNCN   Ea = 172 ± 2 kJ/mol; reaction energy 86 ± 2 kJ/mol  (loss of formaldehyde)
  C=N.CCNCO   Ea = 243 ± 2 kJ/mol; reaction energy 93 ± 2 kJ/mol
  C=NCC.NCO   Ea = 323 ± 2 kJ/mol; reaction energy 75 ± 2 kJ/mol
  CC/N=C\N.CO   Ea = 371 ± 9 kJ/mol; reaction energy 49 ± 2 kJ/mol  (loss of methanol)
  C=NCN.CCO   Ea = 409 ± 2 kJ/mol; reaction energy 87 ± 2 kJ/mol  (loss of ethanol)

From CC(CC=O)OCBr
  C/C=C/C=O.OCBr   Ea = 254 ± 2 kJ/mol; reaction energy 58 ± 2 kJ/mol
  C=O.CC(Br)CC=O   Ea = 273 ± 3 kJ/mol; reaction energy 53 ± 2 kJ/mol  (loss of formaldehyde)
  C=CO.C=COCBr   Ea = 275 ± 2 kJ/mol; reaction energy 145 ± 2 kJ/mol
  CC(/C=C/O)OCBr   Ea = 286 ± 2 kJ/mol; reaction energy 36 ± 2 kJ/mol  ([1,3] hydrogen shift)
  C=CCC=O.OCBr   Ea = 289 ± 2 kJ/mol; reaction energy 85 ± 2 kJ/mol
  C[C@@H]1C[C@@H](O)[C@H](Br)O1   Ea = 334 ± 2 kJ/mol; reaction energy -50 ± 2 kJ/mol
  O[C@H]1C[C@@H](OCBr)C1   Ea = 380 ± 2 kJ/mol; reaction energy 55 ± 2 kJ/mol

From C=C(F)OC(O)=C=CO
  O=C(F)CC(O)C#CO   Ea = 99 ± 3 kJ/mol; reaction energy -83 ± 3 kJ/mol  ([3,3] sigmatropic shift)
  CC(=O)F.O=C=C=CO   Ea = 110 ± 3 kJ/mol; reaction energy -117 ± 3 kJ/mol
  C#CC(=O)OC(=C)F.O   Ea = 138 ± 3 kJ/mol; reaction energy -16 ± 3 kJ/mol  (loss of water)
  C=C(O)F.O=CC#CO   Ea = 145 ± 3 kJ/mol; reaction energy 70 ± 3 kJ/mol

From COC1=C(C)C(N)C1
  C=C(OC)/C(C)=C/N   Ea = 113 ± 2 kJ/mol; reaction energy -47 ± 2 kJ/mol  (ring opening)
  C=C(OC)/C(C)=C\N   Ea = 168 ± 2 kJ/mol; reaction energy -49 ± 2 kJ/mol  (ring opening)
  CO/C(C)=C(\C)C=N   Ea = 370 ± 2 kJ/mol; reaction energy -43 ± 2 kJ/mol

From O=CC#CC1(S)CSC=N1
  O=CC#CC1([S-])CSC=[NH+]1   Ea = 135 ± 3 kJ/mol; reaction energy 86 ± 3 kJ/mol  ([1,3] hydrogen shift)
  O=C=C=C=C1CSC=N1.S   Ea = 230 ± 3 kJ/mol; reaction energy 77 ± 3 kJ/mol  (loss of hydrogen sulfide)
  O=C=C=C1N2CSCC12S   Ea = 241 ± 3 kJ/mol; reaction energy 76 ± 3 kJ/mol
  S[C@@]12CS[C@H]3OC=C=C1N32   Ea = 256 ± 3 kJ/mol; reaction energy 228 ± 3 kJ/mol
  O=CC#CC1(CS)N=CS1   Ea = 300 ± 3 kJ/mol; reaction energy 75 ± 3 kJ/mol
  O=CC#CC12CSCN1S2   Ea = 301 ± 9 kJ/mol; reaction energy 79 ± 3 kJ/mol
  CS/C=N\C(=S)C#CC=O   Ea = 324 ± 3 kJ/mol; reaction energy 54 ± 3 kJ/mol